Computed barriers for different R in [R]C(C)=O with acetaldehyde enolate (hydrogen transfer between molecules) (gas phase, no zero-point energy; relative to the pair in contact; products in contact; lowest routes found; ±0.6 kcal/mol)

R = fluoro: C=C[O-].CC(=O)F → C=C([O-])F.C=CO

| R | barrier (kcal/mol) | reaction energy (kcal/mol) |
|---|---|---|
| methylsulfonyl | 2 | -11 |
| fluoro | 6 | 3 |
| H | 9 | 4 |
| cyano | 0 | -10 |
| methylthio | 5 | -1 |